Easiest reactions found, calculated (gas phase, electronic energies; products apart, ions in contact; ±0.03 eV)

**O=C(CCc1ccccc1)OP([O-])(O)(O)F**
* F.O=C(CCc1ccccc1)OP(=O)([O-])O, Ea = 0.13 eV, ΔE -1.30 eV  (loss of hydrogen fluoride)

**CCN=C=C=CCCO**
* C=CC=C=NCC.C=O, Ea = 1.61 eV, ΔE +0.21 eV  (loss of formaldehyde)
* C/C=N\[C]/C=C\CCO, Ea = 2.30 eV, ΔE +0.26 eV  ([1,4] hydrogen shift)
* C/C=N\[C]/C=C/CCO, Ea = 2.33 eV, ΔE +0.27 eV  ([1,4] hydrogen shift)
* CCN=C=C=CC(C)O, Ea = 4.39 eV, ΔE -0.14 eV